Isomers by computed energy, kcal/mol (electronic energies, gas phase; best shapes found; ±0.6 kcal/mol)

CS/C=C(/C)N < C[NH2+]/C(C)=C\[S-] < [CH2-]/C([NH3+])=C/SC
0.0, 22.2, 56.1

C=C(C1=COC(F)[SiH2]1)C(C)C < C=C(C#COC[SiH2]F)C(C)C < C=C(C#COC(F)[SiH3])C(C)C < C[C@H]1C[C@@]1(C)C#CO[C@@H](F)[SiH3] < C[C@H]1C[C@]1(C)C#CO[C@@H](F)[SiH3]
0.0, 0.4, 49.9, 57.1, 58.4

C=C1NCN=C1C < CC1=NCN2CC12 < CC1=NCC12CN2 < C/N=C(/C)C1=NC1 < C=N/C(C)=C1/CN1 < C=[NH+][C-](C)C1=NC1 < CC1=NC[NH+]2C[C-]12
0.0, 17.7, 40.5, 42.9, 49.1, 59.0, 62.0

C=C(CN)C(=S)NN=C(C)C < C=C(CN)/C(S)=N\N=C(C)C < CC(C)=N/N=C1\SC1(C)CN
0.0, 7.9, 8.0

C=N[C@@H]1OCC(=N)[C@H]1C < C=N[C@H](OC)[C@H](C)C#N < CC=C=NC/N=C/OC
0.0, 2.1, 21.8

Cc1cc(CO)c[nH]1 < CC1=C/C(=C\N)CO1 < C=C/C=C(\C=N)CO < C=C=C/C(=C\N)CO < C=C1CC1(C=N)CO
0.0, 17.7, 28.8, 44.3, 48.0